Isomers by computed energy, kcal/mol (electronic energies, gas phase; best shapes found; machine-learned potential)

COCC1(C)OB1O < CC1(O)COCB1O < COCB(O)C(C)=O
0.0, 0.1 ± 0.6, 2.8 ± 0.6

---

COCCOC(=O)/C=C\CCO < COCCOC(=O)CC1CCO1 < C=C/C=C(\OCO)OCCOC
0.0, 8.3 ± 0.5, 29.7 ± 0.5

---

CC1CN=NCC1=O < CC1CN=NC=C1O < CC1=C(O)CN=NC1 < CC1C=[NH+][N-]CC1=O < C=CC(=O)CNN=C < C=NNCC(C)=C=O < C/C=C/N=N\CC=O
0.0, 5.5 ± 0.6, 6.7 ± 0.6, 13.1 ± 0.6, 15.5 ± 0.6, 19.9 ± 0.6, 26.6 ± 0.6

---

C=C1SCN(C)C1(C)Cl < CC1=C(Cl)CCN1CS < CC(=C=CCl)N(C)CS < C#CC(C)(Cl)N(C)CS < C#CC(C)(Cl)[NH+](C)C[S-]
0.0, 1.2 ± 0.7, 33.7 ± 0.7, 38.3 ± 0.7, 65.1 ± 0.7

---

C=C/C(C)=C/C=O < C=CC(=C)CC=O < C=CC(=C)/C=C/O < C/C=C1\C=C(O)C1 < C=CC1=CC(O)C1 < O[C@H]1CC2=CC[C@@H]21
0.0, 4.0 ± 0.3, 11.9 ± 0.3, 15.8 ± 0.3, 19.3 ± 0.3, 52.1 ± 0.3

---

CN[C@H]1S[C@](C)(ONO)[C@H]1C < CCC(C)(ONO)S/C=N/C < C/N=C/[C@H](C)[C@](C)(S)ONO
0.0, 3.6 ± 0.8, 5.5 ± 0.8

---

C[C@H]1CC[C@H](CO)C1 < C[C@H]1COC[C@@H](C)C1 < CC(C)CC(C)C=O < CC[C@H]1C[C@H](C)CO1 < C=C(C)CC(C)CO
0.0, 0.7 ± 0.3, 2.6 ± 0.3, 3.7 ± 0.3, 12.2 ± 0.3

---

CN(C)C1OO1 < CN1CC1OO < C[N+](C)=CO[O-]
0.0, 12.0 ± 0.4, 17.9 ± 0.4

---

CC(=O)C/C=C\C(=O)OCS(C)=O < CC1C=CC(C(=O)OCS(C)=O)O1 < CC(=O)/C=C\C=C(/O)OCS(C)=O < C=C/C=C(/OCS(C)=O)OC(C)=O < [CH2-][S+](O)COC(=O)/C=C\CC(C)=O < CC(=O)C/C=C\C(=O)O[CH-][S+](C)O < CC(=O)CC=C=C(O)OCS(C)=O
0.0, 6.8 ± 0.9, 14.2 ± 0.9, 19.3 ± 0.9, 26.3 ± 0.9, 27.6 ± 0.9, 38.1 ± 0.9

---

CS[C@](F)(C(C)=O)[C@@H](C)N < CS[C@@](F)(C(C)=N)[C@H](C)O < C=C(O)[C@@](F)(SC)[C@@H](C)N
0.0, 6.7 ± 0.7, 14.7 ± 0.7